Calculated relative energies of isomers, kcal/mol (gas phase, electronic energies; best shapes found; machine-learned potential, ±0.6 kcal/mol)

C=C(/C=N/C(C)C)CC < C/C=C(C)\C=N\CCC < C=CC/N=C/C(C)CC < CCCN=C=C(C)CC < CC/C(C)=C/N1CC1C
0.0, 1.8, 9.0, 13.0, 20.7

---

COC1(C)C=C(C)NCC1 < C/C=C1\NCCC1(C)OC < CC#CC(C)(CCN)OC
0.0, 6.1, 35.2